Isomers, calculated energies in kcal/mol (gas phase, no zero-point energy; best shapes found; machine-learned potential, ±0.6 kcal/mol)

| isomer | energy |
|---|---|
| N/N=C/c1cccs1 | 0 |
| N=NCc1cccs1 | 10 |
| [NH-]/[NH+]=C/c1cccs1 | 23 |
| NN=C=C1C=CCS1 | 34 |
| N/N=C/C1=[SH]#CC=C1 | 84 |

| isomer | energy |
|---|---|
| O=C1CCCC(Cl)O1 | 0 |
| C=COC(=O)CCCl | 17 |
| C=CO/C(O)=C\CCl | 43 |